Isomers, calculated energies in kcal/mol (gas phase, electronic energies; best shapes found; ±0.6 kcal/mol)

isomer,energy
ClC1CC=NC1,0.0
[C-]#[N+]C(C)CCl,15.6
C=C/N=C/CCl,17.9
ClCC1CC=N1,23.4

isomer,energy
C#CCC#N,0.0
[C-]#[N+]C=C=C,21.2
[C-]#[N+]CC#C,23.8
C#CC1C=N1,40.7

isomer,energy
CC1(C)CC=NSC1=O,0.0
C=C(C)C(=O)S/N=C/C,20.6
C=CNSC(=O)C(=C)C,23.9
C=C(C)C(=S)OCC=N,25.1
C=CN1SC1(O)C(=C)C,47.6

isomer,energy
CC([SiH3])C(C)(C)CC=O,0.0
CC1(C)CCOC1(C)[SiH3],0.3
C=C([SiH3])C(C)(C)CCO,9.1
C=CC(C)(C)C(C)(O)[SiH3],11.5
CC1(C)CC[OH+]C1(C)[SiH2-],60.4